Loss of hydrogen: 6 computed examples (gas phase, no zero-point energy; products apart; closed-shell steps only; machine-learned potential)

barrier, reaction energy in kJ/mol
- N/C=C\CO → N=C/C=C/O.[H][H]: 252 ± 2, 115 ± 1
- C[N+](C)=CN[BH2-]O → C=[N+](C)/C=N/[BH2-]O.[H][H]: 367 ± 2, 297 ± 2
- OC/C=C/[SiH3] → O=C/C=C/[SiH3].[H][H]: 385 ± 2, 93 ± 1
- CCC(=O)O → CC1OC1=O.[H][H]: 408 ± 1, 265 ± 1
- Cc1[nH]c(=O)[nH]c1C → CC1=NC(=O)N=C1C.[H][H]: 446 ± 2, 206 ± 2
- CC(C)(C)CC(=O)O → CC1(C)COC(=O)C1.[H][H]: 475 ± 2, 121 ± 1